Calculated relative energies of isomers, kcal/mol (gas phase, no zero-point energy; best shapes found; from a machine-learned potential)

O/N=C1/C=CCCO1 < O/N=C1\OC[C@H]2C[C@@H]12 < O=NC1=CCCCO1 < CC1C=C(N=O)OC1 < C=CCCC(=O)N=O
0.0, 10.5 ± 0.6, 17.6 ± 0.6, 23.4 ± 0.6, 26.2 ± 2.1

NCN[C@H]1C=CC(=O)[C@@H]1N < NCNC1=CC=C(O)C1N < N\C=C(O)/C=C\C=N\CN < NCN[C@H]1C[C@@H]2N[C@H]1C2=O
0.0, 8.8 ± 0.7, 18.6 ± 0.7, 25.1 ± 0.7